Calculated reactions and barriers (gas phase, no zero-point energy; products apart)

C=CN[C:1](C[CH:3]=C=[NH:4])=[CH2:2] → C=CN[C@:1]1([CH3:2])C[C@H:3]1C#[N:4] (rearrangement): broken N4–H5; formed C1–C3, C2–H5; Ea = 147 ± 3 kJ/mol, energy change -76 ± 3 kJ/mol

C=C[NH:1]C(=C)CC=[C:2]=[NH:3] → C=C[N:1]1C(=C)CC=[C:2]1[NH2:3] (rearrangement): broken N1–H4; formed N1–C2, N3–H4; Ea = 256 ± 3 kJ/mol, energy change -87 ± 3 kJ/mol

C=C(CC=C=N)[NH:2]C=[CH2:1] → C=C(CC=C=N)/[N:2]=C/[CH3:1] ([1,3] hydrogen shift): broken N2–H3; formed C1–H3; Ea = 276 ± 3 kJ/mol, energy change -11 ± 3 kJ/mol

N=C=CC[C:3]([NH:2]C=[CH2:1])=[CH2:4] → C([CH3:1])=[NH:2].N=C=CC[C:3]#[CH:4] (fragmentation): broken N2–C3, C4–H5; formed C1–H5; Ea = 306 ± 3 kJ/mol, energy change 147 ± 3 kJ/mol

N=C=CCC([NH:3][CH:2]=[CH2:1])=[CH2:4] → N=C=CCC1=[N:3][CH2:2][CH2:1][CH2:4]1 (rearrangement): broken N3–H5; formed C1–C4, C2–H5; Ea = 313 ± 3 kJ/mol, energy change -83 ± 3 kJ/mol

C[C@H](N)[C@@H](C)[NH:1][CH2:2][OH:3] → C[C@H](N)[C@@H](C)[NH2:1].[CH2:2]=[O:3] (loss of formaldehyde): broken N1–C2, O3–H4; formed N1–H4; Ea = 175 ± 2 kJ/mol, energy change 70 ± 2 kJ/mol

C[C@@H](N)[C@H](C)[NH:1][CH2:2][OH:3] → C[C@@H](N)[C@H](C)[N:1]=[CH2:2].[OH2:3] (loss of water): broken N1–H4, C2–O3; formed O3–H4; Ea = 229 ± 2 kJ/mol, energy change 43 ± 2 kJ/mol

C[C@@H](NCO)[C@H:2]([CH3:1])[NH2:3] → CC(NCO)[CH:2]=[CH2:1].[NH3:3] (loss of ammonia): broken C1–H4, C2–N3; formed N3–H4; Ea = 298 ± 2 kJ/mol, energy change 67 ± 2 kJ/mol

C[C@H](N)[C@@H:1]([CH3:2])[NH:3]CO → CC(N)[CH:1]=[CH2:2].OC[NH2:3] (fragmentation): broken C1–N3, C2–H4; formed N3–H4; Ea = 304 ± 2 kJ/mol, energy change 82 ± 2 kJ/mol

C[C@H](NCO)[C@@H:2]([CH3:1])[NH2:3] → CC(NCO)[CH:2]=[NH:3].[CH4:1] (loss of methane): broken C1–C2, N3–H4; formed C1–H4; Ea = 372 ± 9 kJ/mol, energy change 58 ± 2 kJ/mol

C[C@H:1]([NH2:2])[C@@H:3](C)NCO → C[CH2:3]NCO.C[CH:1]=[NH:2] (fragmentation): broken C1–C3, N2–H4; formed C3–H4; Ea = 431 ± 2 kJ/mol, energy change 84 ± 2 kJ/mol